Loss of fluoride, calculated (gas phase, no zero-point energy; products in contact; closed-shell steps only; ±0.5 kcal/mol)

barrier, reaction energy in kcal/mol
CC(=O)C([O-])CF → CC(=O)C1CO1.[F-]: 21, 6
O=C(C[O-])CC(F)(F)F → O=C(C=C(F)F)CO.[F-]: 68, -7
O=C(C[O-])CF → O=C1COC1.[F-]: 24, 9
O=C(C[O-])CCF → O=C1CCOC1.[F-]: 13, -10